Isomers by computed energy, kcal/mol (gas phase, no zero-point energy; best shapes found; ±0.4 kcal/mol)

CN[SiH2]N=C=O  0.0
O=C1CN[SiH2]N1  1.1
N=C1CN[SiH2]O1  7.8
OC1=N[SiH2]NC1  13.8
OC1=CN[SiH2]N1  29.6
N[SiH2]NC=C=O  35.0
N=[SiH]NCC=O  47.1

---

CC(=C\S)/C(N)=C/O  0.0
CC1=C(N)[C@H](O)[C@H]1S  8.0
C[C@]1(CS)C(=N)[C@H]1O  28.0

---

O=CNC(=S)S  0.0
O/C=N/C(=S)S  10.8
O=CN=C(S)S  13.0
N=C(S)SC=O  15.0
N=COC(=S)S  22.7

---

CC(C=[OH+])C(F)(F)F  0.0
CCC(=[OH+])C(F)(F)F  5.5
CC1(C(F)(F)F)C[OH+]1  20.2
CC1(F)C[OH+]C1(F)F  24.7
C[C+](CO)C(F)(F)F  30.8
CC(O)(CF)[C+](F)F  34.4